Loss of hydrogen bromide: 12 computed examples (electronic energies, gas phase; reactants and products apart; closed-shell steps only)

barrier, reaction energy in kcal/mol
CC(O)(Br)C=N.O/C(F)=N/CS → Br.CC(=O)C=N.O=C(F)NCS: -4.0 ± 0.8, -7.6 ± 0.8
CCN(C)C(C)Br → Br.C=CN(C)CC: 24.4 ± 0.5, 24.2 ± 0.5
NC(O)C1(Br)OCCO1 → Br.NC(O)=C1OCCO1: 28.8 ± 0.6, 29.0 ± 0.7
C=C(P)C1(Br)CCSS1 → Br.C=C(P)C1=CCSS1: 32.5 ± 0.7, 15.9 ± 0.7
CC/C=C/OC(C)(C)Br → Br.C=C(C)O/C=C/CC: 33.1 ± 0.6, 21.6 ± 0.7
C[BH2-][OH+]CBr → Br.CBOC: 33.4 ± 0.4, -35.9 ± 0.4
O=C=CC(Br)Br → Br.O=C=C=CBr: 36.5 ± 0.4, 28.9 ± 0.4
C[C@H](N)[C@@](O)(Br)PC=O → Br.CC(N)/C(O)=P\C=O: 38.2 ± 0.7, 15.8 ± 0.6
CCC(C)(Br)/C(=N/C)[SiH2]N → Br.C/C=C(C)/C(=N/C)[SiH2]N: 44.6 ± 0.7, 21.0 ± 0.7
CO[C@H]1C[C@@H](C)[C@H](Br)O1 → Br.CO/C=C\C(C)C=O: 54.4 ± 0.7, 29.9 ± 0.7
C[C@H](N)[C@H](O)CBr → Br.CC(N)CC=O: 57.4 ± 0.5, 13.2 ± 0.5
C[C@H](N)[C@H](O)CBr → Br.C=C(O)C(C)N: 67.3 ± 0.5, 15.8 ± 0.5